Easiest reactions found, calculated (gas phase, electronic energies; reactants and products apart; closed-shell steps only; from a machine-learned potential)

reaction, reaction energy, barrier (eV)
N=NSC1CCOC1=O>>N#N.O=C1OCCC1S,-2.49 ± 0.03,0.41 ± 0.03
N=NSC1CCOC1=O>>N=NSC1=C(O)OCC1,0.79 ± 0.03,3.27 ± 0.03
CC1C(=O)SC1(C)C>>CC=C(C)C.O=C=S,0.14 ± 0.03,1.89 ± 0.02
CC1C(=O)SC1(C)C>>CC(C)=S.CC=C=O,1.74 ± 0.03,2.44 ± 0.02
CC1C(=O)SC1(C)C>>CC(=C=O)C(C)(C)S,0.89 ± 0.02,2.75 ± 0.03
CC1C(=O)SC1(C)C>>CC1SC1(C)C.[C-]#[O+],0.66 ± 0.02,3.18 ± 0.09
CC(F)(CF)SC=N>>C=C(F)CF.NC=S,0.60 ± 0.02,2.08 ± 0.02
CC(F)(CF)SC=N>>C/C(F)=C\F.NC=S,0.62 ± 0.02,2.19 ± 0.02
CC(F)(CF)SC=N>>C/C(F)=C/F.NC=S,0.61 ± 0.02,2.24 ± 0.02
CC(F)(CF)SC=N>>C/C(=C\F)SC=N.F,0.47 ± 0.02,2.61 ± 0.02
CC(F)(CF)SC=N>>CC(F)(CF)NC=S,-0.47 ± 0.02,2.65 ± 0.03
CC(F)(CF)SC=N>>C=C(CF)SC=N.F,0.62 ± 0.02,2.70 ± 0.02
CC(F)(CF)SC=N>>C/C(=C/F)SC=N.F,0.57 ± 0.02,2.87 ± 0.02
CC(F)(CF)SC=N>>CC(=S)CF.N=CF,0.67 ± 0.02,3.03 ± 0.03
CC#CC(Cl)SC#CSC>>CSC(=C=S)C(C)=C=CCl,-0.84 ± 0.03,1.04 ± 0.03
CC#CC(Cl)SC#CSC>>C=C=C=CSC#CSC.Cl,1.01 ± 0.03,2.25 ± 0.03
C#CCC1CCC(=C)O1>>C#C/C=C/CCC(C)=O,-0.10 ± 0.02,2.40 ± 0.02
C#CCC1CCC(=C)O1>>C#C/C=C\CCC(C)=O,-0.13 ± 0.02,2.42 ± 0.02
C#CCC1CCC(=C)O1>>C#CC/C=C/CC(C)=O,0.05 ± 0.02,3.13 ± 0.09
C#CCC1CCC(=C)O1>>C#CCC1=[O+][C-](C)CC1,2.01 ± 0.02,3.63 ± 0.02
C#CCC1CCC(=C)O1>>C#CCCC(O)CC#C,1.13 ± 0.02,3.75 ± 0.02
C#CCC1CCC(=C)O1>>C#CCC(O)CC=C=C,1.15 ± 0.02,3.95 ± 0.02
CCC1BN1.NC1=CNO1>>CCC1BN1.N=C1CNO1,-0.66 ± 0.03,1.34 ± 0.03
CC1=C(O)C(F)=CC1>>CC1C=CC(F)=C1O,0.18 ± 0.02,1.49 ± 0.02
CC1=C(O)C(F)=CC1>>CC1=CCC(F)=C1O,0.06 ± 0.02,1.59 ± 0.02
CC1=C(O)C(F)=CC1>>CC1CC=C(F)C1=O,-0.41 ± 0.02,3.02 ± 0.02
CC1=C(O)C(F)=CC1>>C=C1CCC(F)=C1O,0.06 ± 0.03,3.38 ± 0.03
C=C1CC(Cl)CCS1>>C=C1C=CCCS1.Cl,0.68 ± 0.02,2.35 ± 0.02
C=C1CC(Cl)CCS1>>C=CC(Cl)CC(C)=S,0.78 ± 0.02,2.64 ± 0.02
C=C1CC(Cl)CCS1>>C=CC(Cl)CC(=C)S,1.01 ± 0.02,3.43 ± 0.02
C=C1CC(Cl)CCS1>>C=CCC(Cl)CC=S,0.98 ± 0.03,3.78 ± 0.09
C=C1CC(Cl)CCS1>>[CH-]=C1CC(Cl)CC[SH+]1,3.89 ± 0.02,3.91 ± 0.02
C=C1CC(Cl)CCS1>>C=C=CC(Cl)CCS,1.49 ± 0.02,3.97 ± 0.09
CCC1(C(C)=S)CCCC1>>C=C.CC(S)=C1CCCC1,1.15 ± 0.03,2.20 ± 0.03
C=CC(C)=C=C=NCN>>C=C/C(C)=C/C#N.C=N,-0.83 ± 0.03,1.00 ± 0.03
C=CC(C)=C=C=NCN>>C/C=C1\CC1=C=NCN,0.71 ± 0.03,3.33 ± 0.09
CCOC(=C=C(F)[SiH3])N=O>>CCO/C(C#CF)=N/O[SiH3],-1.13 ± 0.03,0.95 ± 0.03
CCOC(=C=C(F)[SiH3])N=O>>C=C.O=NC(=O)/C=C(/F)[SiH3],-0.32 ± 0.09,1.83 ± 0.09
CCOC(=C=C(F)[SiH3])N=O>>O/N=C1/OCC/C1=C(\F)[SiH3],-2.26 ± 0.03,3.15 ± 0.04
C=C=C(C)N=C=C/N=N\C>>C=C=C(C)/N=C/C=N\N=C,-0.90 ± 0.03,1.05 ± 0.03
C=C=C(C)N=C=C/N=N\C>>C=C1C(C)=NC2=CN2N1C,0.28 ± 0.03,2.07 ± 0.03